Calculated reaction path (gas phase, no zero-point energy; from a machine-learned potential, ±2 kJ/mol)

CC#C/C(C)=C(/O)C(N)Cl → CC#C/C(C)=C(/O)C=[NH2+].[Cl-] (dissociation)

Reactant (Å):
C 1.88 0.55 3.01
C 0.98 0.63 1.87
C 0.24 0.68 0.91
C -0.65 0.83 -0.20
C -1.38 2.13 -0.33
C -0.79 -0.17 -1.08
O -1.56 -0.02 -2.20
C -0.06 -1.47 -0.99
N 0.89 -1.62 -2.02
Cl -1.40 -2.80 -1.03
H 2.19 -0.48 3.19
H 2.78 1.14 2.83
H 1.40 0.92 3.91
H -0.67 2.95 -0.49
H -1.93 2.35 0.58
H -2.07 2.10 -1.17
H -1.98 -0.87 -2.37
H 0.39 -1.61 -0.01
H 0.50 -1.43 -2.93
H 1.33 -2.53 -2.01

Transition state (Å), 52 kJ/mol above it:
C 1.89 0.59 3.09
C 1.07 0.69 1.90
C 0.37 0.76 0.91
C -0.51 0.88 -0.20
C -1.43 2.06 -0.25
C -0.53 -0.07 -1.18
O -1.33 -0.01 -2.26
C 0.36 -1.20 -1.11
N 0.67 -1.86 -2.18
Cl -2.12 -2.58 -1.21
H 2.18 -0.45 3.27
H 2.80 1.18 2.99
H 1.35 0.95 3.96
H -0.86 2.98 -0.16
H -2.12 2.01 0.59
H -1.99 2.06 -1.18
H -1.87 -0.86 -2.17
H 0.85 -1.45 -0.18
H 0.12 -1.69 -3.01
H 1.20 -2.71 -2.12

Product (Å), at 0 kJ/mol:
C 2.26 0.89 2.93
C 1.27 0.84 1.85
C 0.46 0.80 0.95
C -0.53 0.85 -0.06
C -1.38 2.08 -0.13
C -0.72 -0.18 -0.95
O -1.69 -0.08 -1.87
C 0.14 -1.32 -0.84
N 0.10 -2.37 -1.59
Cl -1.88 -2.39 -3.69
H 2.62 -0.11 3.16
H 3.11 1.51 2.64
H 1.82 1.31 3.83
H -0.75 2.96 -0.14
H -2.00 2.14 0.77
H -2.02 2.06 -1.00
H -1.76 -0.86 -2.50
H 0.89 -1.27 -0.05
H -0.61 -2.47 -2.40
H 0.76 -3.10 -1.43

Changing bonds at start, saddle and product (Å; atoms numbered as listed): C8-Cl10 1.89, 2.84, 3.66


C=C(N)N(C=O)CC → C=C=N.CC/N=C/O

Reactant (Å):
C 0.26 1.74 0.78
C -0.49 1.05 -0.09
N -1.12 1.63 -1.19
N -0.60 -0.36 -0.03
C -1.68 -1.04 -0.50
O -2.68 -0.58 -1.01
C 0.47 -1.12 0.62
C 1.77 -1.09 -0.17
H 0.82 1.27 1.56
H 0.32 2.82 0.68
H -2.00 1.18 -1.42
H -1.21 2.63 -1.09
H -1.57 -2.13 -0.36
H 0.11 -2.14 0.71
H 0.61 -0.74 1.63
H 2.11 -0.07 -0.31
H 1.63 -1.55 -1.14
H 2.54 -1.64 0.37

Transition state (Å), 201 kJ/mol above it:
C 0.64 1.99 0.28
C -0.51 1.60 -0.25
N -1.55 1.93 -0.92
N -0.53 -0.32 -0.03
C -1.45 -0.97 -0.64
O -2.29 -0.44 -1.48
C 0.39 -1.08 0.81
C 1.70 -1.35 0.08
H 1.27 1.34 0.87
H 0.94 3.01 0.12
H -2.11 0.57 -1.47
H -2.21 2.45 -0.36
H -1.57 -2.05 -0.49
H -0.08 -2.03 1.10
H 0.56 -0.52 1.72
H 2.16 -0.42 -0.25
H 1.53 -1.98 -0.79
H 2.40 -1.87 0.74

Product (Å), at 133 kJ/mol:
C 0.76 2.56 -0.60
C -0.54 2.48 -0.71
N -1.74 2.29 -0.88
N -0.53 -0.66 0.24
C -1.43 -1.21 -0.47
O -2.27 -0.53 -1.26
C 0.30 -1.56 1.02
C 1.74 -1.49 0.56
H 1.25 2.02 0.19
H 1.33 3.15 -1.30
H -2.08 0.42 -1.17
H -2.35 2.94 -0.40
H -1.62 -2.28 -0.51
H -0.06 -2.60 0.97
H 0.24 -1.25 2.07
H 2.11 -0.47 0.60
H 1.83 -1.83 -0.48
H 2.38 -2.11 1.18

Bond lengths, start to saddle to product (Å; atoms in order): C2-N4 1.42, 1.94, 3.28; N3-H11 1.01, 1.57, 1.92; O6-H11 1.93, 1.03, 0.98


CCC1=C(C)C(O)=CC1C → CCC1C(C)=CC(O)=C1C ([1,5] hydrogen shift)

Reactant (Å):
C -1.24 -1.84 -1.23
C -0.27 -1.78 -0.05
C 0.17 -0.39 0.28
C 1.14 0.33 -0.34
C 2.02 -0.06 -1.48
C 1.20 1.64 0.32
O 2.11 2.54 -0.14
C 0.30 1.73 1.31
C -0.44 0.43 1.39
C -1.96 0.58 1.26
H -1.55 -2.86 -1.44
H -2.13 -1.25 -1.04
H -0.77 -1.44 -2.13
H 0.60 -2.40 -0.28
H -0.74 -2.23 0.83
H 1.89 0.63 -2.32
H 3.07 -0.01 -1.19
H 1.80 -1.07 -1.82
H 2.03 3.35 0.38
H 0.12 2.58 1.96
H -0.22 -0.07 2.34
H -2.21 1.07 0.32
H -2.46 -0.39 1.29
H -2.35 1.19 2.07

Transition state (Å), 130 kJ/mol above it:
C -1.33 -1.50 -1.47
C -0.44 -1.67 -0.24
C 0.11 -0.36 0.23
C 1.22 0.33 -0.32
C 2.30 -0.22 -1.19
C 1.17 1.63 0.19
O 2.17 2.53 -0.09
C 0.09 1.81 1.04
C -0.62 0.59 1.10
C -1.99 0.37 1.65
H -1.73 -2.45 -1.80
H -2.17 -0.83 -1.25
H -0.77 -1.05 -2.29
H 0.37 -2.36 -0.47
H -1.02 -2.14 0.57
H 2.41 0.38 -2.10
H 3.27 -0.22 -0.69
H 2.08 -1.24 -1.49
H 1.96 3.36 0.35
H -0.14 2.69 1.63
H 0.23 -0.33 1.54
H -2.75 0.63 0.91
H -2.15 -0.67 1.93
H -2.16 0.98 2.53

Product (Å), at 2 kJ/mol:
C -1.28 -0.87 -1.48
C -0.55 -1.55 -0.33
C 0.25 -0.57 0.54
C 1.30 0.20 -0.22
C 2.38 -0.43 -1.03
C 1.05 1.51 -0.03
O 1.80 2.53 -0.56
C -0.12 1.70 0.82
C -0.61 0.50 1.17
C -1.80 0.21 2.01
H -1.86 -1.59 -2.06
H -1.97 -0.11 -1.11
H -0.58 -0.37 -2.15
H 0.13 -2.31 -0.72
H -1.27 -2.08 0.30
H 3.01 0.34 -1.48
H 3.01 -1.07 -0.42
H 1.96 -1.04 -1.83
H 1.42 3.36 -0.27
H -0.51 2.67 1.12
H 0.72 -1.15 1.34
H -2.56 -0.34 1.45
H -1.54 -0.41 2.87
H -2.25 1.13 2.38

Changing bonds at start, saddle and product (Å; atoms numbered as listed): C9-H21 1.10, 1.33, 2.13; C3-H21 2.13, 1.32, 1.10